Computed reactant, transition state and product (gas phase, no zero-point energy; ±0.02 eV)

CC/C(O)=C(\F)P(C)CO → C=O.CCC(O)/C(F)=P/C (loss of formaldehyde)

Start (Å)
C 0.806 -2.713 -1.101
C 0.700 -2.405 0.385
C 0.083 -1.103 0.794
O -0.214 -1.126 2.122
C -0.174 -0.011 0.049
F 0.170 -0.011 -1.277
P -0.908 1.496 0.712
C -2.151 1.873 -0.582
C 0.437 2.670 0.206
O 1.639 2.393 0.897
H -0.164 -2.648 -1.588
H 1.182 -3.727 -1.227
H 1.482 -2.035 -1.612
H 1.686 -2.451 0.854
H 0.107 -3.175 0.883
H -0.583 -0.268 2.375
H -2.548 2.874 -0.409
H -2.975 1.165 -0.504
H -1.725 1.821 -1.582
H 0.140 3.680 0.482
H 0.575 2.634 -0.879
H 1.887 1.485 0.698

Saddle point (Å), 1.97 eV above the start
C 1.342 -2.299 -0.958
C 0.873 -2.068 0.473
C 0.235 -0.721 0.744
O 0.066 -0.445 2.118
C -0.869 -0.202 0.013
F -1.045 -0.649 -1.236
P -1.602 1.272 0.556
C -2.321 1.847 -1.042
C 0.374 2.293 0.592
O 1.408 1.518 0.531
H 0.510 -2.418 -1.646
H 1.950 -3.200 -1.006
H 1.951 -1.465 -1.308
H 1.728 -2.125 1.148
H 0.181 -2.851 0.789
H 0.798 0.122 2.379
H -2.668 2.871 -0.908
H -3.183 1.232 -1.301
H -1.606 1.812 -1.861
H 0.200 2.813 1.534
H 0.138 2.879 -0.303
H 0.984 0.202 0.389

Product (Å), +0.78 eV from the start
C 0.435 -2.940 -0.745
C 0.638 -2.121 0.521
C 0.826 -0.624 0.297
O 0.996 -0.049 1.570
C -0.340 0.004 -0.417
F -0.308 -0.247 -1.744
P -1.570 0.896 0.304
C -2.605 1.262 -1.184
C 1.073 3.514 1.344
O 1.919 2.653 1.272
H -0.495 -2.684 -1.249
H 0.401 -4.001 -0.503
H 1.250 -2.785 -1.452
H 1.527 -2.463 1.052
H -0.208 -2.240 1.199
H 1.322 0.856 1.458
H -3.380 1.968 -0.897
H -3.083 0.356 -1.553
H -2.013 1.691 -1.988
H 0.008 3.261 1.428
H 1.346 4.577 1.324
H 1.709 -0.466 -0.337

Changing bonds at start, saddle and product (Å; atoms numbered as listed): P7-C9 1.85, 2.22, 3.86; O10-H22 0.96, 1.39, 3.52; C3-H22 3.16, 1.24, 1.10


CC(=S)C#CC(C)N → CC1=C(/C=C(/C)N)S1

Start (Å)
C 1.865 -2.067 -1.719
C 1.528 -2.001 -0.257
S 2.000 -3.127 0.824
C 0.753 -0.876 0.142
C 0.091 0.092 0.445
C -0.690 1.264 0.843
C -1.670 1.670 -0.251
N -1.434 0.958 2.067
H 2.418 -1.172 -2.008
H 2.455 -2.953 -1.932
H 0.945 -2.082 -2.304
H 0.030 2.080 0.980
H -2.370 0.859 -0.436
H -1.142 1.911 -1.171
H -2.232 2.548 0.066
H -0.807 0.619 2.785
H -1.867 1.802 2.418

Saddle point (Å), 2.16 eV above the start
C 2.316 -1.926 -1.600
C 1.755 -1.556 -0.252
S 2.359 -2.193 1.176
C 0.695 -0.715 -0.165
C -0.161 0.211 -0.040
C -1.190 0.866 0.641
C -2.146 1.802 -0.028
N -1.440 0.531 1.937
H 3.365 -1.636 -1.636
H 2.268 -3.006 -1.720
H 1.776 -1.444 -2.412
H 0.123 1.417 0.268
H -3.069 1.259 -0.235
H -1.735 2.165 -0.965
H -2.390 2.650 0.612
H -0.809 -0.126 2.366
H -1.843 1.223 2.544

Product (Å), -0.02 eV from the start
C 2.384 -2.037 -1.590
C 1.650 -1.297 -0.555
S 1.576 -1.368 1.272
C 0.797 -0.413 -0.179
C -0.118 0.670 -0.273
C -1.137 0.842 0.605
C -2.036 2.035 0.541
N -1.459 -0.082 1.565
H 3.457 -1.933 -1.436
H 2.138 -3.097 -1.535
H 2.125 -1.661 -2.578
H 0.025 1.387 -1.067
H -3.066 1.727 0.370
H -1.731 2.707 -0.255
H -2.004 2.584 1.485
H -0.778 -0.807 1.751
H -1.945 0.264 2.373

Changing bonds at start, saddle and product (Å; atoms numbered as listed): C6-H12 1.10, 1.47, 2.11; S3-C4 2.66, 2.60, 1.90; C5-H12 2.06, 1.28, 1.08


C/C=C/C(=S)SC → C=C/C=C(\S)SC ([1,5] hydrogen shift)

Start (Å)
C 0.319 0.134 -3.124
C -0.298 -0.086 -1.786
C 0.324 0.145 -0.625
C -0.286 -0.095 0.691
S -1.820 -0.608 0.948
S 0.863 0.241 1.951
C -0.066 -0.101 3.439
H 0.384 -0.809 -3.669
H -0.296 0.804 -3.725
H 1.318 0.556 -3.042
H -1.314 -0.465 -1.752
H 1.343 0.520 -0.624
H -0.454 -1.116 3.409
H -0.894 0.597 3.532
H 0.632 0.019 4.265

Saddle point (Å), 2.52 eV above the start
C -0.178 0.171 -2.592
C 0.337 -0.899 -1.858
C 1.072 -0.650 -0.670
C 0.256 -0.499 0.446
S -1.433 -0.359 0.219
S 1.055 -0.175 1.974
C -0.236 0.588 2.962
H -0.783 -0.013 -3.471
H -1.014 0.181 -1.526
H 0.321 1.132 -2.533
H -0.252 -1.813 -1.895
H 2.036 -0.159 -0.688
H -1.046 -0.110 3.149
H -0.623 1.477 2.470
H 0.243 0.863 3.899

Product (Å), +0.54 eV from the start
C 0.661 -0.087 -3.098
C 0.072 -0.513 -1.971
C 0.593 -0.215 -0.653
C -0.008 -0.491 0.522
S -1.624 -1.178 0.711
S 0.894 -0.329 2.020
C -0.160 0.790 2.967
H 0.265 -0.340 -4.069
H -2.185 -0.588 -0.352
H 1.555 0.522 -3.064
H -0.817 -1.129 -2.037
H 1.564 0.265 -0.602
H -1.148 0.362 3.111
H -0.234 1.753 2.470
H 0.326 0.913 3.931

Bond lengths, start to saddle to product (Å; atoms in order): C1-H9 1.09, 1.35, 3.99; S5-H9 5.11, 1.87, 1.34